Isomers, calculated energies in kJ/mol (gas phase, no zero-point energy; best shapes found; from a machine-learned potential)

isomer,energy
CC1=CC(C)/C1=C(/C)Cl,0
C=C(Cl)C1=C(C)CC1C,2 ± 3
C/C=C/C(C)=C=C(C)Cl,26 ± 3
CC1=C([C@@H](C)Cl)[C@@H]2C[C@H]12,82 ± 3
CC1=C[C@@]2(C)[C@@H]1[C@@]2(C)Cl,83 ± 3

isomer,energy
C=CC(O)(CNC)C(C)=O,0
C=C1OCCC1(O)CNC,12 ± 3
C=CC(O)(CNC)C(=C)O,41 ± 3
CNC[C@@]1(C(C)=O)O[C@@H]1C,42 ± 3
C=C[C@@]1(CNC)O[C@@]1(C)O,73 ± 3

isomer,energy
CCc1coc(O)c1,0
CCC(C=O)C=C=O,54 ± 1
CC[C@@H]1C(=C=O)[C@H]1O,155 ± 1
CCC(C#CO)C=O,180 ± 1
CCC1=C=C(O)OC1,191 ± 1

isomer,energy
C=CS[SiH3-]N=[N+]=[N-],0
[N-]=[N+]=N[SiH3-]CC=S,49 ± 2
[N-]=[N+]=N[SiH3-]C1CS1,83 ± 2

isomer,energy
CNC1CSNC1=O,0
C/N=C/C(=O)NSC,25 ± 2
CNC1CSN=C1O,27 ± 2
CNC1=C(O)NSC1,87 ± 2
CN1[C@@H]2CSN[C@@]21O,150 ± 2

isomer,energy
CC1=NC(=O)CS1,0
C=C1NC(=O)CS1,12 ± 2
N=C1CC(=O)CS1,49 ± 2
C=C1N=C(O)CS1,51 ± 2
Cc1[nH+]c([O-])cs1,60 ± 2
C=C(N=C=O)SC,78 ± 2
C=C1NC(=S)CO1,81 ± 2
C=C1NC(O)=CS1,116 ± 2
C=C1N=C([O-])C[SH+]1,214 ± 2

isomer,energy
O[C@@H]1CCC2=NSC[C@@H]21,0
CC1=CCC/C1=N\SO,48 ± 9
C=C1/C(=N\S)CCC1O,71 ± 9
CC1=C(N=S)CCC1O,110 ± 9
C[C@@]12/C(=N/S)C[C@@H]1[C@@H]2O,181 ± 9

isomer,energy
C=C(O)C(=O)C=C=O,0
C=C(O)C(O)=C=C=O,75 ± 1
C=C1O/C(=C/O)C1=O,113 ± 1
CC(=O)C(=O)C#CO,122 ± 1
O=C1CC(O)=C=C1O,124 ± 2
C=C(O)C(=O)C#CO,134 ± 1

isomer,energy
C[C@@]12N=C[C@@H](CS1)O2,0
CC1=NCC(C=S)O1,13 ± 2
C=C1N=CC(O)CS1,32 ± 2
[C-]#[N+]C1(C)OCCS1,67 ± 2
C[C@@]12N[C][C@@H](CS1)O2,134 ± 2

isomer,energy
C[C@@H](O)[C@@]1(C(N)=O)SC1=O,0
CC(O)C(=O)C(=S)C(N)=O,10 ± 3
C[C@@H]1O[C@@](S)(C(N)=O)C1=O,41 ± 3
C[C@@H]1O[C@@](N)(O)C(=S)C1=O,46 ± 3
CC(O)C(=O)C(=S)C(=N)O,66 ± 3
C[C@@H](O)[C@@]1(O)OC(=N)C1=S,124 ± 3
C[C@@H](O)C(=O)[C@@]1(S)OC1=N,176 ± 3